Calculated barriers (gas phase, electronic energies; relative to separate molecules; machine-learned potential)

From CC1(C)SN1N
- CC(C)(S)N=N: barrier 23 ± 2 kcal/mol
- CC(C)=S=NN: barrier 41 ± 2 kcal/mol  (ring opening)
- CC(=S)N(C)N: barrier 47 ± 1 kcal/mol
- C=C(C)N(N)S: barrier 50 ± 1 kcal/mol
- CS/C(C)=N/N: barrier 52 ± 1 kcal/mol

From NCC1NN=C1N
- N=N/C(N)=C\CN: barrier 39 ± 1 kcal/mol  (ring opening)
- N=C1NNC1CN: barrier 68 ± 1 kcal/mol  ([1,3] hydrogen shift)
- N=C=NNCCN: barrier 96 ± 1 kcal/mol

From C#CC(=C)SN.N=CC1COC1
- C#CC(=C)S(=N)C(N)C1COC1: barrier 17 ± 1 kcal/mol  (addition)
- C#CC(=C)SNC=N.C1COC1: barrier 84 ± 1 kcal/mol

From C/C(Cl)=C(/N)Br.C/N=C\C(=O)F
- C=N[C@@H](C(=O)F)[C@](N)(Br)[C@@H](C)Cl: barrier 34 ± 1 kcal/mol  (addition)
- C=N[C@@H](C(=O)F)[C@](C)(Cl)[C@@H](N)Br: barrier 39 ± 1 kcal/mol  (addition)

From CON1S[Si]1(C)OC
- CO[Si](C)(N=S)OC: barrier 15 ± 1 kcal/mol
- C=[Si](OC)SNOC: barrier 74 ± 1 kcal/mol

From NCCCC1(Br)CN=CO1
- Br.NCCCc1cnco1: barrier 36 ± 1 kcal/mol  (loss of hydrogen bromide)
- NCCCC1(Br)CN1C=O: barrier 61 ± 1 kcal/mol  ([1,3] shift of a group)
- NCCCC(Br)/C=N\C=O: barrier 69 ± 1 kcal/mol
- C=CCC1(Br)CN=CO1.N: barrier 69 ± 1 kcal/mol  (loss of ammonia)
- NCCCC1(Br)CN[C]O1: barrier 73 ± 1 kcal/mol  ([1,2] hydrogen shift)
- NCC/C=C(\Br)CNC=O: barrier 74 ± 1 kcal/mol
- C=N.CCC1(Br)CN=CO1: barrier 106 ± 1 kcal/mol